Easiest reactions found, calculated (gas phase, electronic energies; reactants and products apart; closed-shell steps only; ±0.7 kcal/mol)

reaction, barrier, reaction energy (kcal/mol)
C=P.CC#CCC(=O)O>>C=C=C(CP)CC(=O)O  19.0  -24.2
C=P.CC#CCC(=O)O>>C=P/C(C)=C/CC(=O)O  31.2  -41.3
C=P.CC#CCC(=O)O>>CPCC#CCC(=O)O  66.3  -29.5
CC[C@@H](N)[C@@H](O)C(C)C>>CCC(N)C=C(C)C.O  74.5  12.2
CC[C@@H](N)[C@@H](O)C(C)C>>CC(C)C=O.CCCN  92.3  16.0
CC1=NC(N)(C=O)N(N)C1=O>>CC1=NC(=N)C(O)N(N)C1=O  32.5  2.1
CC1=NC(N)(C=O)N(N)C1=O>>C/C(=N/C(=N)C=O)C(=O)NN  61.9  16.3
CC1=NC(N)(C=O)N(N)C1=O>>CC(=N)C(=O)N(N)C(=N)C=O  64.1  17.2
CC1=NC(N)(C=O)N(N)C1=O>>CC(/N=C(/[NH3+])C=O)=C(\[O-])N=N  71.0  55.9
CC1=NC(N)(C=O)N(N)C1=O>>C=C1NC(N)(C=O)N(N)C1=O  80.3  8.0
CC(=S)C1CO1.N=NC(F)CO>>C[C@@H](SN/N=C(\F)CO)[C@@H]1CO1  31.5  -19.6
CC(=S)C1CO1.N=NC(F)CO>>CC(=S)[C@@H](CO)/N=N/[C@@H](F)CO  43.1  -33.8
CC(=S)C1CO1.N=NC(F)CO>>CC(=S)C(CO)[N+](=N)[C-](F)CO  48.4  -11.2
C=C1NCC(=S)C(=O)O1>>CC1=NCC(=S)C(=O)O1  57.9  -14.6
CC(O)(S)C1=C(O)COC1>>C/C(O)=C1\COCC1=O.S  28.3  -1.2
CC(O)(S)C1=C(O)COC1>>CC(=O)C1=C(O)COC1.S  38.5  -0.1
CC(O)(S)C1=C(O)COC1>>CC(=S)C1=C(O)COC1.O  41.8  -0.2
CC(O)(S)C1=C(O)COC1>>C=C([C@@H](O)C=O)[C@@](C)(O)S  63.3  4.7